Calculated reactions (gas phase, electronic energies; relative to separate molecules; from a machine-learned potential)

reaction, barrier (eV)
CC(=O)C(C)[BH2-]/[N+](C)=C(\F)CO>>CC(=O)[C@@H](C)BN(C)[C@H](F)CO,1.48 ± 0.04
CC(=O)C(C)[BH2-]/[N+](C)=C(\F)CO>>C/C(O)=C(\C)[BH2-]/[N+](C)=C(\F)CO,2.80 ± 0.04
Oc1cc[nH]c1.[SiH3][C@]12C[C@H]1C2>>OC1=CCN[C@@H]1[SiH2][C@]12C[C@H]1C2,1.58 ± 0.03
Oc1cc[nH]c1.[SiH3][C@]12C[C@H]1C2>>OC1=C[C@@H]([SiH2][C@]23C[C@H]2C3)NC1,1.69 ± 0.03
Oc1cc[nH]c1.[SiH3][C@]12C[C@H]1C2>>OC1=C[C@@H]([C@@H]2[C@@H]3C[C@]23[SiH3])NC1,2.91 ± 0.03
CNO[C@@]12NN1[C@H]2C>>C/C=N\C(=N)ONC,1.01 ± 0.02
CNO[C@@]12NN1[C@H]2C>>C/C=C(/N=N)ONC,1.17 ± 0.03
CNO[C@@]12NN1[C@H]2C>>C/C=N/N[C]ONC,1.60 ± 0.02
CNO[C@@]12NN1[C@H]2C>>C=N.C[C@@H]1N2N[C@@]12O,3.04 ± 0.02
C/C=N\C=C(/C)C1=CCN1>>C=CC(=N)/C(C)=C/N=C\C,1.32 ± 0.03
C[C@@H]1[C@H](Cl)C[Si@@H]1C>>C/C=C/C[SiH](C)Cl,1.76 ± 0.02
C[C@@H]1[C@H](Cl)C[Si@@H]1C>>C/C=C(/C)[SiH](C)Cl,4.04 ± 0.02
CCC(C)(F)/C(=N/C)C(C)=O>>C=N/C(=C(/C)O)C(C)(F)CC,1.66 ± 0.03
CCC(C)(F)/C(=N/C)C(C)=O>>C/C([O-])=C1\[NH+](C)CCC1(C)F,2.48 ± 0.09
CCC(C)(F)/C(=N/C)C(C)=O>>C=C(CC)/C(=N/C)C(C)=O.F,2.92 ± 0.03
CCC(C)(F)/C(=N/C)C(C)=O>>C=C(O)/C(=N\C)C(C)(F)CC,3.04 ± 0.03
CCC(C)(F)/C(=N/C)C(C)=O>>CCC(C)(F)/C(C)=N/C.[C-]#[O+],3.19 ± 0.03
CCC(C)(F)/C(=N/C)C(C)=O>>C.C=NC(=C=O)C(C)(F)CC,3.62 ± 0.03
C=C(C)C(=N)C(O)SC>>C=C(C)/C(N)=C\O.C=S,1.91 ± 0.03
C=C(C)C(=N)C(O)SC>>C=C(C)C(=N)C=O.CS,2.35 ± 0.03
C=C(C)C(=N)C(O)SC>>CSC(O)C1=C(C)CN1,2.48 ± 0.03
C=C(C)C(=N)C(O)SC>>CSC1OC(C)(C)C1=N,3.03 ± 0.03
C=C(C)C(=N)C(O)SC>>CS[C@@H]1OC[C@H](C)C1=N,3.21 ± 0.03
C=C(C)C(=N)C(O)SC>>C=CC.CSC=O.[C-]#[NH+],3.57 ± 0.03
C=N[C@@]1(C)O[C@@H](C)OC1=N>>C=[N+]=C(C)C(=N)[O-].CC=O,2.03 ± 0.03
C=N[C@@]1(C)O[C@@H](C)OC1=N>>C=N[C@](C)(C#N)O[C@@H](C)O,2.97 ± 0.03
C#CC(F)=S.O=C1S/C1=N\S>>C#CC(=S)S/N=C1\SC1=O.F,1.74 ± 0.03
C=C(N)C(C)C.C=CC(F)CBr>>CC(C)C(=N)CCCC(F)CBr,1.09 ± 0.04
C=C(N)C(C)C.C=CC(F)CBr>>CC(C)C(=N)C[C@@H](C)[C@H](F)CBr,1.49 ± 0.04
C=C(N)C(C)C.C=CC(F)CBr>>CC(C)C(C)(N)C/C=C(/F)CBr,1.82 ± 0.04
CC1=CON1F.N=CCCCl>>C=C1[C@@H]([C@@H](N)CCCl)ON1F,1.33 ± 0.03
C=C=C=CON.CC1C(O)=C1S>>C=C(C#CON)[C@@]1(O)[C@H](C)[C@@H]1S,0.96 ± 0.04
C=C=C=CON.CC1C(O)=C1S>>C[C@@H]1[C@@]2(S)[C@@H](ON)C#CC[C@@]12O,0.98 ± 0.04